Easiest calculated reactions found for N=CCCl, by partner (gas phase, electronic energies; reactants and products apart; closed-shell steps only)

- ozone → ClCC1NOOO1 (barrier 0.58 ± 0.03 eV, reaction energy -1.09 ± 0.03 eV)
- methylenetrimethylphosphorane → CP(C)(C)(C)N/C=C/Cl (barrier 0.66 ± 0.03 eV, reaction energy -0.38 ± 0.03 eV)
- isoprene → CC1=CCNC(CCl)C1 (barrier 1.17 ± 0.03 eV, reaction energy -1.52 ± 0.03 eV)
- phenol → N[C@H](CCl)[C@@H]1C=CC=CC1=O (barrier 0.87 ± 0.03 eV, reaction energy -0.10 ± 0.03 eV)
- methyl vinyl ether → COC(C)N/C=C/Cl (barrier 1.73 ± 0.03 eV, reaction energy -0.81 ± 0.02 eV)
- hydrogen bromide → NC(Br)CCl (barrier 0.26 ± 0.02 eV, reaction energy -0.89 ± 0.02 eV)
- phosphaethene → CPN/C=C/Cl (barrier 0.91 ± 0.02 eV, reaction energy -1.33 ± 0.02 eV)
- hydroxylamine → ClCC1NN1.O (barrier 1.95 ± 0.02 eV, reaction energy -0.50 ± 0.02 eV)
- hydrogen chloride → NC(Cl)CCl (barrier 0.38 ± 0.02 eV, reaction energy -0.81 ± 0.02 eV)